Calculated barriers (gas phase, electronic energies; relative to separate molecules; closed-shell steps only)

Reactions of C=C(N)c1ccns1.NOC1=NCC1
→ N=C(CC1(ON)CCN1)c1ccns1: barrier 22.0 ± 1.0 kcal/mol  (addition)
→ NO[C@]1(C[C@@H](N)c2ccns2)CC=N1: barrier 38.0 ± 1.0 kcal/mol  (addition)

Reactions of C=C(P)C(N)/C(C=S)=N/OC
→ C=C([PH-])C(N)/C(C=[SH+])=N/OC: barrier 36.2 ± 2.1 kcal/mol  ([1,6] hydrogen shift)
→ C=C([PH-])C(N)/C(C=S)=[NH+]/OC: barrier 37.4 ± 2.1 kcal/mol  ([1,5] hydrogen shift)
→ C=C1PN(OC)[C@H](C=S)[C@@H]1N: barrier 51.1 ± 2.1 kcal/mol
→ C=C(P)[C@]1(N)[C@@H](C=S)N1OC: barrier 62.8 ± 0.9 kcal/mol
→ CON1C[C@H](P)[C@H](N)C1=C=S: barrier 67.5 ± 2.1 kcal/mol
→ C=C(PC=S)C(N)/C=N/OC: barrier 87.5 ± 0.8 kcal/mol

Reactions of CN(N)O.F[C@H]1N[C@@H]1N=S
→ C[NH+](N)O.F/C=N/C=N\[S-]: barrier 19.2 ± 2.1 kcal/mol

Reactions of C=C=C[Si](C)(C)CO
→ C=CC=[Si](C)C.C=O: barrier 48.7 ± 0.6 kcal/mol  (loss of formaldehyde)
→ CC1=C[Si](C)(C)CO1: barrier 51.6 ± 0.6 kcal/mol
→ C=C1C[Si](C)(C)CO1: barrier 54.1 ± 0.6 kcal/mol
→ C#CC.C=[Si](C)CO: barrier 59.8 ± 0.6 kcal/mol
→ C=CC1OC[Si]1(C)C: barrier 72.9 ± 0.6 kcal/mol

Reactions of C[N+]1=C([BH2-]Br)C1(C)C
→ CN1C(BBr)C1(C)C: barrier 8.9 ± 0.6 kcal/mol  ([1,2] hydrogen shift)
→ [CH]N(C)C(C)(C)BBr: barrier 49.6 ± 0.6 kcal/mol
→ CC(C)(C)[N+]#C[BH2-]Br: barrier 79.1 ± 2.1 kcal/mol

Reactions of CN1C=CCCC1(N)F
→ CN1C=CCCC1=N.F: barrier 27.6 ± 0.6 kcal/mol  (loss of hydrogen fluoride)
→ C/N=C/CCCC(=N)F: barrier 51.0 ± 0.6 kcal/mol
→ CN/C=C\CCC(=N)F: barrier 59.8 ± 0.6 kcal/mol
→ C=C(N)F.C=C/C=N/C: barrier 69.2 ± 0.7 kcal/mol  (retro-[4+2] cycloaddition)
→ CN1C=CCC=C1F.N: barrier 80.5 ± 0.6 kcal/mol  (loss of ammonia)

Reactions of BrN1C=CO1
→ O=C/C=N/Br: barrier 8.7 ± 0.3 kcal/mol  (ring opening)
→ BrC1C=NO1: barrier 30.5 ± 2.0 kcal/mol  ([1,3] shift of a group)

Reactions of OC(CCl)C1=CCC=NC1
→ [O-]C(CCl)C1=CCC=[NH+]C1: barrier 55.6 ± 0.7 kcal/mol  ([1,5] hydrogen shift)
→ OC(CCl)C1=CCC=[NH+][CH-]1: barrier 65.3 ± 0.7 kcal/mol  ([1,2] hydrogen shift)
→ O[C@H](CCl)[C@@]12CC=CN1C2: barrier 67.2 ± 0.7 kcal/mol
→ O[C@H](CCl)[C@H]1C=N[C@H]2C[C@@H]12: barrier 69.5 ± 0.7 kcal/mol
→ ClC/C=C1/C=CC=NC1.O: barrier 86.1 ± 0.7 kcal/mol  (loss of water)
→ C1=CCN=CC1.O=CCCl: barrier 92.8 ± 0.7 kcal/mol